Calculated reactions, lowest barriers found (gas phase, electronic energies; products apart; closed-shell steps only; from a machine-learned potential)

NC(=O)C1CC1
1. N=C(O)C1CC1; activation energy 47.3 ± 0.4 kcal/mol, reaction energy 13.4 ± 0.4 kcal/mol
2. NC1=CCCO1; activation energy 61.8 ± 0.4 kcal/mol, reaction energy 11.4 ± 0.4 kcal/mol
3. C=CCC(N)=O; activation energy 65.6 ± 2.0 kcal/mol, reaction energy -3.2 ± 0.4 kcal/mol
4. C=C/C=C(/N)O; activation energy 71.3 ± 2.1 kcal/mol, reaction energy 15.5 ± 0.4 kcal/mol
5. NC(O)=C1CC1; activation energy 72.4 ± 0.4 kcal/mol, reaction energy 36.5 ± 0.4 kcal/mol
6. CCC1OC1=N; activation energy 74.9 ± 0.4 kcal/mol, reaction energy 32.0 ± 0.4 kcal/mol
7. N.O=C=C1CC1; activation energy 83.3 ± 0.4 kcal/mol, reaction energy 50.3 ± 0.4 kcal/mol
8. N[C@@]12CC[C@@H]1O2; activation energy 88.1 ± 0.4 kcal/mol, reaction energy 41.0 ± 0.4 kcal/mol
CS(=O)(=O)C(=O)C1CC1
1. C=S(=O)(O)C(=O)C1CC1; activation energy 63.9 ± 0.6 kcal/mol, reaction energy 43.6 ± 0.6 kcal/mol
2. CS(=O)(=O)C(O)=C1CC1; activation energy 79.9 ± 0.6 kcal/mol, reaction energy 20.9 ± 0.6 kcal/mol
3. C=C/C=C(\O)S(C)(=O)=O; activation energy 99.8 ± 2.1 kcal/mol, reaction energy -0.2 ± 0.6 kcal/mol
NC(=O)c1c[nH]c2ccccc12
1. N=C(O)c1c[nH]c2ccccc12; activation energy 44.3 ± 0.8 kcal/mol, reaction energy 11.2 ± 0.8 kcal/mol
2. N=C=O.c1ccc2[nH]ccc2c1; activation energy 71.5 ± 0.9 kcal/mol, reaction energy 19.8 ± 0.8 kcal/mol
O=[N+]([O-])c1c[nH]c2ccccc12
1. [O-]N(O)C1=C=[NH+]c2ccccc21; activation energy 47.4 ± 0.8 kcal/mol, reaction energy 42.9 ± 0.8 kcal/mol
2. O=NOc1c[nH]c2ccccc12; activation energy 71.8 ± 2.2 kcal/mol, reaction energy 5.8 ± 0.8 kcal/mol
Brc1c[nH]c2ccccc12
1. BrC1=C2C=CC=CC2N=C1; activation energy 57.4 ± 0.7 kcal/mol, reaction energy 38.8 ± 0.7 kcal/mol
ClCc1c[nH]c2ccccc12
1. ClCC1=c2ccccc2=NC1; activation energy 54.9 ± 0.8 kcal/mol, reaction energy 28.2 ± 0.8 kcal/mol
2. ClCC1=C2C=CC=CC2N=C1; activation energy 59.0 ± 0.8 kcal/mol, reaction energy 40.6 ± 0.8 kcal/mol